Calculated reactions, lowest barriers found (gas phase, electronic energies; reactants and products apart; ±3 kJ/mol)

**C=C(CO)C(N)C(C)(C)O**
1. C/C(=C\N)CO.CC(C)=O; barrier 185 kJ/mol   ΔE 20 kJ/mol
2. C[C@@H](C=O)[C@H](N)C(C)(C)O; barrier 283 kJ/mol   ΔE -45 kJ/mol
3. C=C(CN)CO.CC(C)=O; barrier 349 kJ/mol   ΔE 40 kJ/mol
4. C.C=C(CO)C(N)C(C)=O; barrier 359 kJ/mol   ΔE 34 kJ/mol
5. C=CCO.CC(C)(O)C=N; barrier 424 kJ/mol   ΔE 76 kJ/mol

**CN/C=C(/C)N.O=C1OCSO1**
1. CN/C=C(/C)NC1(O)OCSO1; barrier 136 kJ/mol   ΔE -14 kJ/mol
2. C/N=C/[C@@]1(C)N[C@]1(O)OCSO; barrier 261 kJ/mol   ΔE 44 kJ/mol

**C/C=C\CC(N)=C=N**
1. CC[C@@H]1C[C@]1(N)C#N; barrier 124 kJ/mol   ΔE -104 kJ/mol
2. C=C[C@@H]1C[C@]1(N)C=N; barrier 166 kJ/mol   ΔE -22 kJ/mol
3. C/C=C\CC(=N)C=N; barrier 201 kJ/mol   ΔE -76 kJ/mol